Calculated start, saddle point and product (gas phase, no zero-point energy; ±0.3 kcal/mol)

C=COC(C)(C)OC → C=C(C)OC.CC=O (loss of acetaldehyde)

20
reactant, positions in Å
C 0.60 -2.72 -1.22
C 0.56 -1.42 -0.93
O -0.21 -0.95 0.09
C 0.08 0.39 0.52
C -0.96 0.67 1.58
C 1.49 0.48 1.07
O 0.03 1.28 -0.56
C -1.23 1.41 -1.19
H 1.19 -3.05 -2.06
H 0.05 -3.44 -0.64
H 1.09 -0.67 -1.51
H -0.88 1.71 1.91
H -1.96 0.48 1.20
H -0.79 0.02 2.44
H 1.66 1.48 1.47
H 2.22 0.30 0.27
H 1.63 -0.26 1.85
H -1.66 0.43 -1.42
H -1.93 1.97 -0.57
H -1.06 1.95 -2.11

20
transition state, 45.5 kcal/mol above the reactant
C 1.20 -2.18 -0.83
C 0.12 -1.47 -1.36
O -0.84 -1.08 -0.65
C 0.12 0.61 0.63
C -1.03 0.42 1.55
C 1.39 0.05 0.85
O 0.08 1.54 -0.32
C -1.20 1.94 -0.81
H 2.02 -2.46 -1.48
H 1.04 -2.80 0.04
H 0.23 -1.07 -2.38
H -1.10 1.29 2.21
H -1.97 0.29 1.02
H -0.86 -0.47 2.16
H 2.22 0.64 0.49
H 1.47 -0.95 0.04
H 1.54 -0.39 1.83
H -1.74 1.07 -1.17
H -1.77 2.44 -0.03
H -1.00 2.64 -1.61

20
product, +8.9 kcal/mol relative to the reactant
C 0.98 -2.53 -1.11
C 0.04 -1.38 -1.29
O -1.13 -1.40 -0.97
C 0.31 0.94 0.85
C -0.87 0.62 1.71
C 1.56 0.56 1.13
O 0.11 1.68 -0.28
C -1.22 1.94 -0.70
H 1.41 -2.80 -2.07
H 0.46 -3.38 -0.67
H 0.48 -0.47 -1.73
H -1.37 1.53 2.06
H -1.60 0.02 1.17
H -0.53 0.06 2.58
H 2.38 0.82 0.47
H 1.80 -2.22 -0.46
H 1.76 0.00 2.03
H -1.76 1.01 -0.90
H -1.76 2.54 0.03
H -1.13 2.51 -1.62

Changing bonds at start, saddle and product (Å; atoms numbered as listed): O3–C4 1.43, 2.33, 3.30; C6–H16 1.09, 1.29, 3.20; C1–H16 3.74, 1.53, 1.09